Computed barriers and reaction energies (electronic energies, gas phase; products apart; ±0.03 eV)

reactant: N/N=C\CC(=O)C(=[CH2:1])[O:2][CH:3]=[NH:4]
product: N/N=C\CC(=O)C([CH3:1])=[O:2].[CH:3]#[N:4]
bonds: broken O2–C3, N4–H5; formed C1–H5
barrier: 1.57 eV
reaction energy: -0.09 eV

reactant: C=C(OC=N)C(=O)C/[CH:1]=[N:2]\N
product: C=C(OC=N)C(=O)C[C:1][NH:2]N
bonds: broken C1–H3; formed N2–H3
barrier: 3.61 eV
reaction energy: 1.78 eV